Calculated relative energies of isomers, kcal/mol (electronic energies, gas phase; best shapes found; machine-learned potential, ±0.6 kcal/mol)

| isomer | energy |
|---|---|
| C=NC1CCCC(=N)C1 | 0 |
| C=NC1CCC=C(N)C1 | 3 |
| C=N[C@H]1C=C(N)[C@@H](C)C1 | 6 |
| C=N[C@@H]1C[C@@H]2C[C@]2(N)C1 | 19 |
| C=NC1C=CC[C-]([NH3+])C1 | 70 |